[R]C1CC(=O)NC1=O: computed barriers for 43 substituents R (gas phase, electronic energies; closed-shell steps only; lowest routes found; ±0.7 kcal/mol)

R = 4-pyridyl: O=C1CC(c2ccncc2)C(=O)N1 → O=C=NC(=O)CCc1ccncc1

| R | barrier (kcal/mol) | reaction energy (kcal/mol) |
|---|---|---|
| amino | 106.3 | 17.9 |
| 4-aminophenyl | 106.7 | 18.0 |
| phenyl | 107.0 | 17.5 |
| dimethylphosphino | 107.1 | 20.5 |
| 2-thienyl | 107.1 | 16.7 |
| 4-fluorophenyl | 107.5 | 17.0 |
| aminomethyl | 107.7 | 20.6 |
| methoxycarbonyl | 107.7 | 15.3 |
| 2-furyl | 107.7 | 17.1 |
| silyl | 107.7 | 19.2 |
| isopropenyl | 107.7 | 18.5 |
| allyl | 107.8 | 19.7 |
| hydroxymethyl | 107.9 | 20.0 |
| 4-cyanophenyl | 108.1 | 16.8 |
| cyclopropyl | 108.1 | 18.5 |
| ethyl | 108.4 | 19.4 |
| isopropyl | 108.4 | 19.9 |
| acetyl | 108.5 | 17.1 |
| cyclobutyl | 108.6 | 19.2 |
| formyl | 108.6 | 16.5 |
| tert-butyl | 108.7 | 19.2 |
| methyl | 108.7 | 19.3 |
| 4-pyridyl | 108.8 | 16.5 |
| 2-oxopropyl | 108.9 | 19.5 |
| ethynyl | 108.9 | 15.3 |
| 2-hydroxyethyl | 109.0 | 20.9 |
| dimethylamino | 109.1 | 18.2 |
| hydroxy | 109.1 | 16.9 |
| cyano | 109.5 | 13.1 |
| dihydroxyboryl | 109.6 | 27.4 |
| oxiranyl | 109.8 | 18.4 |
| bromo | 109.8 | 15.0 |
| carboxymethyl | 110.0 | 19.7 |
| fluoromethyl | 110.2 | 17.8 |
| acetoxy | 110.2 | 16.4 |
| carbamoyl | 110.4 | 19.3 |
| chloro | 110.4 | 14.6 |
| phenoxy | 110.6 | 15.2 |
| trifluoromethyl | 111.1 | 13.8 |
| difluoromethyl | 111.3 | 17.6 |
| methoxymethyl | 111.5 | 20.6 |
| fluoro | 112.2 | 14.7 |
| trifluoromethoxy | 112.5 | 13.8 |